Loss of acetylene, calculated barrier and reaction energy (gas phase, no zero-point energy; products apart; closed-shell steps only; ±0.6 kcal/mol)

barrier, reaction energy in kcal/mol
- C=CC/C(=C\CCO)CO → C#C.C=C(CO)CCCO: 73.0, 39.8
- C=CC(C)C#CN(C)C → C#C.CC=C=CN(C)C: 71.6, 34.7
- C=C=C[C@@H](C=C)[C@H](C)O → C#C.C=C/C=C/C(C)O: 68.0, 24.2
- C=CC(O)(Cl)C(=C)C → C#C.CC(C)=C(O)Cl: 72.5, 37.3
- C=CCC(=O)C(C)S → C#C.C=C(O)C(C)S: 75.0, 48.2